Computed reactions, easiest found (gas phase, no zero-point energy; products apart; closed-shell steps only)

Reactant: CC(=O)OC(=O)CP(C)C
Product: CC(=O)O.CP(C)C=C=O
Barrier: 36.1 ± 0.7 kcal/mol
Reaction energy: 20.9 ± 0.7 kcal/mol

Reactant: CC(=O)OC(=O)CP(C)C
Product: C=C=O.CP(C)CC(=O)O
Barrier: 40.2 ± 0.7 kcal/mol
Reaction energy: 26.5 ± 0.7 kcal/mol

Reactant: CC(=O)OC(=O)CP(C)C
Product: C=C(OC(C)=O)OP(C)C
Barrier: 60.7 ± 0.7 kcal/mol
Reaction energy: 11.5 ± 0.7 kcal/mol

Reactant: CC(=O)OC(=O)CP(C)C
Product: CC(=O)O/C(O)=C/P(C)C
Barrier: 75.8 ± 0.7 kcal/mol
Reaction energy: 17.6 ± 0.7 kcal/mol

Reactant: CC(=O)OC(=O)CP(C)C
Product: C=C(O)OC(=O)CP(C)C
Barrier: 78.0 ± 0.7 kcal/mol
Reaction energy: 18.4 ± 0.7 kcal/mol

Reactant: O=C1N=C1C(=S)S
Product: SC1=C2N=C2OS1
Barrier: 80.5 ± 2.1 kcal/mol
Reaction energy: 71.7 ± 0.5 kcal/mol